Calculated start, saddle point and product (gas phase, electronic energies; ±0.02 eV)

C[C@H](N)[C@H](O)CBr → Br.CC(N)CC=O (loss of hydrogen bromide)

17
reactant, positions in Å
C -0.87 1.53 -0.80
C -0.24 0.16 -0.69
N -1.14 -0.94 -1.03
C 0.30 -0.10 0.71
O 1.12 1.00 1.05
C 1.07 -1.40 0.76
Br 1.72 -1.74 2.57
H -0.15 2.32 -0.59
H -1.69 1.63 -0.08
H -1.28 1.68 -1.80
H 0.61 0.10 -1.38
H -1.40 -0.89 -2.01
H -2.01 -0.84 -0.51
H -0.55 -0.16 1.40
H 1.54 0.80 1.89
H 1.95 -1.36 0.13
H 0.44 -2.25 0.49

17
transition state, 2.46 eV above the reactant
C -0.48 1.43 -0.89
C -0.38 -0.08 -0.85
N -1.57 -0.80 -0.96
C 0.05 -0.18 1.10
O 0.55 0.90 1.67
C 0.88 -1.10 0.49
Br 2.65 -1.13 2.60
H 0.46 1.90 -0.61
H -1.25 1.79 -0.21
H -0.73 1.72 -1.91
H 0.39 -0.43 -1.53
H -1.60 -1.49 -1.69
H -2.41 -0.25 -0.91
H -0.97 -0.44 1.36
H 1.44 0.60 2.02
H 1.87 -0.80 0.17
H 0.53 -2.09 0.26

17
product, +0.31 eV relative to the reactant
C -0.22 1.32 -1.04
C -0.24 -0.20 -1.03
N -1.63 -0.65 -1.19
C -0.42 -0.24 1.48
O 0.13 0.09 2.51
C 0.31 -0.76 0.28
Br 3.41 -0.17 2.68
H 0.79 1.69 -0.85
H -0.88 1.72 -0.27
H -0.55 1.71 -2.00
H 0.41 -0.55 -1.84
H -1.65 -1.65 -1.38
H -2.06 -0.19 -1.99
H -1.51 -0.17 1.39
H 1.98 -0.02 2.69
H 1.37 -0.56 0.38
H 0.18 -1.85 0.28

Bond lengths, start to saddle to product (Å; atoms in order): C2-C4 1.53, 1.99, 2.52; O5-H15 0.96, 1.00, 1.86; C6-Br7 1.95, 2.76, 3.97; C2-C6 2.50, 2.10, 1.53; Br7-H15 2.63, 2.19, 1.44